[R]CS with nitrone (addition): calculated barriers against R (gas phase, electronic energies; relative to separate molecules; lowest routes found; ±3 kJ/mol)

R = methoxycarbonyl: C=[N+](C)[O-].COC(=O)CS → COC(=O)CSCN(C)O

barrier, kJ/mol
C=[N+](C)[O-].COC(=O)CS → COC(=O)CSCN(C)O: 42
C=[N+](C)[O-].O=C(O)CCS → CN(O)CSCCC(=O)O: 42
C=[N+](C)[O-].NC(=O)CS → CN(O)CSCC(N)=O: 47
C=[N+](C)[O-].CS → CSCN(C)O: 52
C=[N+](C)[O-].OCCCS → CN(O)CSCCCO: 58
C=[N+](C)[O-].SCC1CC1 → CN(O)CSCC1CC1: 59
C=CCCS.C=[N+](C)[O-] → C=CCCSCN(C)O: 59
C=[N+](C)[O-].FCCS → CN(O)CSCCF: 61